Isomers by computed energy, kcal/mol (gas phase, no zero-point energy; best shapes found; ±0.6 kcal/mol)

C/C(=C\[C@@H](C)Cl)[C@H](C)N  0.0
C/C(=C\CCCl)C(C)N  3.1
C[C@@H]1N[C@]1(C)C[C@@H](C)Cl  8.8

---

O=C(/C=C(/[O-])O)c1ccncc1  0.0
O=C([O-])CC(=O)c1ccncc1  9.9
O=C(/C=C(\[O-])O)c1ccncc1  13.0
C=C([O-])OC(=O)c1ccncc1  30.5

---

CC(=O)C[C@H](O)[C@@H](O)C1CC1  0.0
O=CCC[C@H](O)[C@@H](O)C1CC1  8.3
CCCC(=O)[C@@H](O)C[C@@H]1CO1  10.1
O[C@@H](C[C@@H]1CO1)[C@@H](O)C1CC1  29.9

---

C=C(F)/C(=C/C)CC=O  0.0
C=C(F)/C(=C\C)CC=O  3.4
C=COCC(F)=C=CC  36.9